Retro-[2+1] cycloaddition, calculated (gas phase, electronic energies; products apart)

barrier, reaction energy in kJ/mol
- C[C@]12CCC[C@@]1(Br)C2=O → CC1=C(Br)CCC1.[C-]#[O+]: 173 ± 9, -79 ± 3
- CC1=NC1=N → CC#N.[C-]#[NH+]: 88 ± 1, -65 ± 2
- CC1(C#CNS)NC1=O → CC(=N)C#CNS.[C-]#[O+]: 133 ± 9, -71 ± 3
- C/C=C1/[C@H](Br)CN2C(=N)[C@H]12 → C/C=C1\C=NCC1Br.[C-]#[NH+]: 146 ± 3, 0 ± 3
- CNCCC1NC1=O → CNCCC=N.[C-]#[O+]: 152 ± 2, -51 ± 2